Computed barriers and reaction energies (electronic energies, gas phase; reactants and products apart; from a machine-learned potential, ±0.6 kcal/mol)

reactant: C[B:3]1CN[O:4]1.N=N[CH:1]1C[O:2]1
product: C[B:3]1CN[O:4][CH:1](N=N)C[O:2]1
bonds: broken C1–O2, B3–O4; formed C1–O4, O2–B3
barrier: 18.4 kcal/mol
reaction energy: -48.1 kcal/mol

reactant: C[B:3]1CN[O:4]1.N=NC1[CH2:1][O:2]1
product: C[B:3]1CN[O:4][CH2:1]C(N=N)[O:2]1
bonds: broken C1–O2, B3–O4; formed C1–O4, O2–B3
barrier: 26.3 kcal/mol
reaction energy: -47.4 kcal/mol

reactant: C1OC1N=[NH:1].C[B:2]1ON[CH2:3]1
product: C[B:2](ON[CH3:3])/[N:1]=N/C1CO1
bonds: broken N1–H4, B2–C3; formed N1–B2, H4–C3
barrier: 49.0 kcal/mol
reaction energy: -34.4 kcal/mol

reactant: C[B:3]1ON[CH2:4]1.N=NC1[CH2:1][O:2]1
product: C[B:3]1ON[CH2:4][CH2:1]C(N=N)[O:2]1
bonds: broken C1–O2, B3–C4; formed C1–C4, O2–B3
barrier: 51.5 kcal/mol
reaction energy: -83.4 kcal/mol


reactant: C[C:2](=C=[CH2:1])[P:3](F)[NH:4]C
product: C/[N:4]=[P:3]/F.C[C:2]#C[CH3:1]
bonds: broken C2–P3, N4–H5; formed C1–H5
barrier: 36.0 kcal/mol
reaction energy: 24.3 kcal/mol

reactant: C=[C:1]=C(C)[P:2](F)[NH:3][CH3:4]
product: C=[CH:1]/C(C)=[P:2]/F.[NH:3]=[CH2:4]
bonds: broken P2–N3, C4–H5; formed C1–H5
barrier: 47.1 kcal/mol
reaction energy: 21.3 kcal/mol

reactant: C=[C:1]=C(C)[P:2](F)[NH:3][CH3:4]
product: C=[CH:1]/C(C)=[P:2]\F.[NH:3]=[CH2:4]
bonds: broken P2–N3, C4–H5; formed C1–H5
barrier: 55.3 kcal/mol
reaction energy: 21.1 kcal/mol

reactant: C=C=C(C)[P:1]([F:2])[NH:3]C
product: C=C=C(C)/[P:1]=[N:3]/C.[FH:2]
bonds: broken P1–F2, N3–H4; formed F2–H4
barrier: 58.0 kcal/mol
reaction energy: 42.2 kcal/mol

reactant: CN[P:2](C(C)=C=[CH2:1])[F:3]
product: CN/[P:2]=C(\C)C#[CH:1].[FH:3]
bonds: broken C1–H4, P2–F3; formed F3–H4
barrier: 65.3 kcal/mol
reaction energy: 43.1 kcal/mol


reactant: CCC(=[CH2:1])[CH:2](N)[NH:3][CH3:4]
product: CC/C([CH3:1])=[CH:2]/N.[NH:3]=[CH2:4]
bonds: broken C2–N3, C4–H5; formed C1–H5
barrier: 49.4 kcal/mol
reaction energy: 14.5 kcal/mol

reactant: C=C(CC)[CH:1]([NH2:2])[NH:3]C
product: C=C(CC)/[CH:1]=[N:3]/C.[NH3:2]
bonds: broken C1–N2, N3–H4; formed N2–H4
barrier: 59.2 kcal/mol
reaction energy: 5.5 kcal/mol

reactant: CC[C:2](C(NC)[NH2:3])=[CH2:1]
product: CC[C@:2]1([CH3:1])[C@@H](NC)[NH:3]1
bonds: broken N3–H4; formed C1–H4, C2–N3
barrier: 73.4 kcal/mol
reaction energy: 7.6 kcal/mol